Computed reactant, transition state and product (gas phase, no zero-point energy; from a machine-learned potential, ±0.6 kcal/mol)

CCC1=C(N)ONPC1 → C=C(CC)C(N)=O.N=P (retro-[4+2] cycloaddition)

20
reactant, positions in Å
C 1.5 1.0 1.4
C 1.5 0.1 0.2
C 0.2 -0.4 -0.2
C -0.6 0.2 -1.1
N -0.2 1.3 -1.9
O -1.8 -0.2 -1.4
N -2.7 -0.5 -0.3
P -2.1 -1.0 1.2
C -0.4 -1.5 0.6
H 2.5 1.4 1.7
H 1.1 0.5 2.2
H 0.9 1.9 1.2
H 2.0 0.7 -0.7
H 2.2 -0.7 0.3
H 0.8 1.3 -2.2
H -0.8 1.4 -2.7
H -3.2 -1.3 -0.7
H -1.7 0.3 1.6
H 0.2 -1.7 1.5
H -0.5 -2.4 0.1

20
transition state, 1.8 kcal/mol above the reactant
C 1.4 1.1 1.3
C 1.6 0.1 0.2
C 0.3 -0.5 -0.3
C -0.5 0.1 -1.2
N -0.3 1.4 -1.8
O -1.7 -0.4 -1.5
N -2.8 -0.5 -0.2
P -2.0 -0.9 1.2
C -0.4 -1.6 0.5
H 2.4 1.5 1.6
H 1.0 0.6 2.2
H 0.7 1.9 1.0
H 2.1 0.6 -0.6
H 2.2 -0.7 0.5
H 0.7 1.6 -1.8
H -0.7 1.5 -2.7
H -3.3 -1.3 -0.6
H -1.4 0.3 1.6
H 0.3 -2.0 1.2
H -0.7 -2.4 -0.2

20
product, -26.1 kcal/mol relative to the reactant
C 1.5 1.2 1.2
C 1.8 0.1 0.1
C 0.7 -0.7 -0.4
C -0.4 -0.0 -1.3
N -0.0 1.2 -1.8
O -1.5 -0.5 -1.4
N -4.1 -0.0 1.1
P -2.8 -0.9 1.0
C 0.5 -2.0 -0.1
H 2.3 1.7 1.5
H 1.0 0.7 2.0
H 0.7 1.9 0.8
H 2.4 0.6 -0.7
H 2.6 -0.6 0.5
H 0.9 1.5 -1.8
H -0.7 1.6 -2.4
H -4.9 -0.6 1.0
H -1.8 0.0 1.3
H 1.2 -2.5 0.5
H -0.4 -2.5 -0.5

Changing bonds at start, saddle and product (Å; atoms numbered as listed): O6–N7 1.48, 1.71, 3.66; P8–C9 1.85, 1.89, 3.59